Isomers, calculated energies in kcal/mol (gas phase, electronic energies; best shapes found; machine-learned potential, ±0.6 kcal/mol)

isomer,energy
CC1(C)N/C1=C/F,0.0
CC(C)(N)C#CF,8.3
C/C(N)=C(\C)[C]F,10.0
CC1(C)[C-]=C(F)[NH2+]1,43.7

isomer,energy
C=CNC(C)N(C)C=O,0.0
C=C=NC(C)N(C)CO,26.2
C=C[N-]C(C)[N+](=C)CO,60.4

isomer,energy
CN/C(C(C)=O)=C(\Br)C=O,0.0
CN/C(C(Br)=C=O)=C(\C)O,21.2
CNC1(C(C)=O)C(O)=C1Br,47.4

isomer,energy
CC(=O)CC(=O)/C=N/O,0.0
C/C(CC(=O)C=O)=N\O,5.9
C[C@@]12CC(=O)[C@@H](O1)N2O,24.8
CC1(N=O)CC(O)=CO1,30.7

isomer,energy
CCC(=O)OCON,0.0
CCC1(O)NOCO1,6.1
CCC(=O)OC[NH2+][O-],18.1
C/C=C(/O)OCON,23.4

isomer,energy
C[C@@H](F)C(=S)[C@@H](Br)CO,0.0
C/C(F)=C(\S)C(Br)CO,0.8
C[C@@H](F)C(=S)[C@H](Br)CO,1.5